Easiest reactions found, calculated (electronic energies, gas phase; reactants and products apart; from a machine-learned potential, ±0.6 kcal/mol)

reactant: C=P(C)(C)C.CN
product: CNP(C)(C)(C)C
barrier: 23.4 kcal/mol
reaction energy: -9.0 kcal/mol

reactant: C=P(C)(C)C.CN
product: CNC.CP(C)C
barrier: 56.8 kcal/mol
reaction energy: -20.1 kcal/mol

reactant: C=P(C)(C)C.CN
product: CCP(C)(C)(C)N
barrier: 78.3 kcal/mol
reaction energy: -15.0 kcal/mol

reactant: C=P(C)(C)C.CN
product: C.C=N.CP(C)C
barrier: 78.9 kcal/mol
reaction energy: -9.4 kcal/mol

reactant: C=P(C)(C)C.CN
product: C[PH](C)(C)CCN
barrier: 84.6 kcal/mol
reaction energy: 4.5 kcal/mol

reactant: C=CC(=C)C.C=CCCN
product: C=C(C)C(C)C/C=C/CN
barrier: 36.9 kcal/mol
reaction energy: -21.6 kcal/mol

reactant: C=CC(=C)C.C=CCCN
product: C=CCCNC/C(C)=C/C
barrier: 62.9 kcal/mol
reaction energy: -14.7 kcal/mol